Calculated start, saddle point and product (gas phase, electronic energies; ±0.7 kcal/mol)

C=C1OC(=O)C(O)N1C=C=O → C/C(=N\C=C=O)OC(=O)C=O

16
reactant, positions in Å
C 1.6 -0.3 1.6
C 0.4 -0.4 1.0
O -0.4 -1.4 1.3
C -1.5 -1.4 0.3
O -2.4 -2.2 0.4
C -1.1 -0.4 -0.7
O -0.7 -1.0 -1.9
N -0.1 0.4 -0.0
C 0.6 1.3 -0.7
C 0.4 2.6 -0.5
O 0.3 3.7 -0.2
H 1.9 -1.0 2.4
H 2.3 0.5 1.3
H -2.0 0.2 -1.0
H -0.1 -1.7 -1.7
H 1.3 1.1 -1.5

16
transition state, 46.3 kcal/mol above the reactant
C 1.6 -0.8 0.6
C 0.3 -0.4 1.0
O -0.5 -1.3 1.4
C -1.6 -1.4 0.5
O -2.6 -1.9 0.6
C -1.1 -0.6 -0.8
O -0.1 -1.1 -1.4
N -0.3 0.6 0.4
C 0.4 1.6 -0.3
C -0.0 2.9 -0.3
O -0.4 4.0 -0.3
H 2.0 -1.7 1.0
H 2.4 -0.1 0.3
H -1.8 0.1 -1.3
H 0.9 -1.1 -0.6
H 1.3 1.4 -0.9

16
product, 3.0 kcal/mol relative to the reactant
C 1.8 -0.9 0.6
C 0.4 -0.4 0.6
O -0.5 -1.4 0.9
C -1.7 -1.3 0.3
O -2.8 -1.7 0.8
C -1.8 -0.9 -1.2
O -0.8 -1.1 -1.9
N -0.1 0.7 0.4
C 0.7 1.8 0.0
C 0.2 3.0 -0.1
O -0.2 4.1 -0.2
H 1.9 -1.7 1.3
H 2.5 -0.1 0.7
H -2.7 -0.5 -1.5
H 2.0 -1.4 -0.4
H 1.8 1.7 -0.2

Changing bonds at start, saddle and product (Å; atoms numbered as listed): C6–N8 1.44, 1.86, 2.81; O7–H15 0.96, 1.30, 3.22; C1–H15 3.97, 1.40, 1.09


CN(C)CSSCN → C=N.CN(C)CSS

20
reactant, positions in Å
C -1.6 1.0 -0.6
N -0.6 1.0 -1.6
C -0.3 2.4 -2.0
C 0.6 0.4 -1.0
S 0.4 -1.4 -1.1
S 1.6 -2.1 0.4
C 0.4 -2.1 1.8
N 1.1 -2.4 3.0
H -2.5 1.5 -1.1
H -1.4 1.6 0.3
H -1.9 0.0 -0.3
H -1.2 2.8 -2.5
H 0.5 2.3 -2.8
H 0.1 3.0 -1.2
H 0.8 0.6 0.0
H 1.5 0.6 -1.6
H 0.0 -1.1 1.9
H -0.4 -2.8 1.6
H 1.5 -3.4 3.0
H 1.9 -1.8 3.2

20
transition state, 45.0 kcal/mol above the reactant
C -1.4 0.9 -1.0
N -0.3 1.1 -1.9
C -0.1 2.5 -2.0
C 0.9 0.5 -1.4
S 0.9 -1.3 -1.5
S 0.4 -2.0 0.3
C -0.1 -2.2 3.2
N 1.1 -2.5 2.8
H -2.3 1.3 -1.4
H -1.2 1.3 0.0
H -1.6 -0.2 -0.9
H -1.0 3.0 -2.4
H 0.7 2.7 -2.8
H 0.1 3.1 -1.1
H 1.1 0.7 -0.4
H 1.7 0.8 -2.0
H -0.5 -1.2 3.0
H -0.7 -2.9 3.8
H 1.4 -3.4 3.0
H 1.4 -2.0 1.9

20
product, 19.9 kcal/mol relative to the reactant
C -1.8 0.8 -1.3
N -0.4 1.1 -1.7
C -0.1 2.4 -1.4
C 0.5 0.2 -1.0
S 0.5 -1.5 -1.6
S -0.7 -2.5 -0.2
C 1.0 -1.5 3.0
N 1.6 -2.3 2.4
H -2.4 1.4 -1.9
H -1.9 0.9 -0.3
H -2.0 -0.3 -1.6
H -0.7 3.1 -2.0
H 1.0 2.7 -1.7
H -0.2 2.7 -0.3
H 0.4 0.2 0.1
H 1.6 0.5 -1.2
H -0.0 -1.2 2.6
H 1.3 -1.0 3.9
H 2.5 -2.6 2.8
H 0.3 -2.8 0.7

Bond lengths, start to saddle to product (Å; atoms in order): S6–C7 1.84, 2.96, 3.74; N8–H20 1.01, 1.09, 2.19; S6–H20 2.90, 1.90, 1.35